Computed reactant, transition state and product (gas phase, no zero-point energy; ±0.02 eV)

C=C(C)CC#[N+]COC → C=O.C=[N+]=CCC(=C)C (loss of formaldehyde)

Reactant (Å):
C -1.160 0.642 0.955
C -0.473 -0.157 -0.053
N 0.096 -0.757 -0.844
C -0.464 1.981 1.129
C -0.585 2.933 -0.019
C 0.172 2.239 2.269
H -2.194 0.757 0.620
H -1.158 0.057 1.876
H -1.629 3.177 -0.214
H -0.050 3.855 0.190
H -0.173 2.507 -0.938
H 0.651 3.194 2.427
H 0.220 1.518 3.075
C 0.925 -1.587 -1.791
O 1.549 -2.576 -1.122
C 0.715 -3.699 -0.806
H 1.653 -0.890 -2.193
H 0.215 -1.918 -2.550
H 0.238 -4.078 -1.709
H 1.372 -4.452 -0.388
H -0.038 -3.420 -0.068

Transition state (Å), 1.38 eV above it:
C -1.022 0.090 0.850
C -0.173 -0.654 -0.141
N 0.353 -0.279 -1.198
C -0.469 1.468 1.138
C -0.677 2.517 0.091
C 0.146 1.689 2.300
H -2.025 0.150 0.421
H -1.084 -0.501 1.760
H -1.741 2.670 -0.091
H -0.244 3.463 0.406
H -0.223 2.230 -0.857
H 0.535 2.668 2.544
H 0.261 0.911 3.042
C 1.071 -1.140 -2.082
O 1.522 -2.301 -1.322
C 0.616 -2.975 -0.723
H 1.980 -0.673 -2.438
H 0.425 -1.462 -2.897
H -0.341 -3.154 -1.208
H 0.963 -3.608 0.085
H 0.006 -1.784 0.168

Product (Å), at +0.50 eV:
C -1.226 0.954 1.036
C -0.591 -0.316 0.575
N -0.733 -0.788 -0.577
C -0.131 1.967 1.310
C 0.533 2.566 0.108
C 0.191 2.276 2.566
H -1.925 1.309 0.281
H -1.768 0.731 1.955
H -0.191 3.099 -0.509
H 1.311 3.262 0.404
H 0.992 1.799 -0.521
H 0.965 3.001 2.778
H -0.319 1.832 3.410
C -0.857 -1.280 -1.717
O 0.812 -3.293 -1.697
C 1.353 -4.326 -2.027
H -0.182 -0.974 -2.506
H -1.639 -2.004 -1.904
H 0.911 -4.985 -2.783
H 2.304 -4.638 -1.580
H 0.070 -0.862 1.244

Changing bonds at start, saddle and product (Å; atoms numbered as listed): C14–O15 1.35, 1.46, 2.62; C16–H21 1.09, 1.61, 4.93; C2–H21 3.29, 1.18, 1.09


CCC(N)(O)CBr → CCC(=O)CBr.N (loss of ammonia)

Reactant (Å):
C -0.214 0.226 0.528
O -1.586 -0.136 0.621
N 0.014 1.327 1.445
C 0.571 -0.985 1.021
C 0.046 0.574 -0.933
C -0.181 -0.574 -1.905
Br 2.500 -0.763 0.875
H -1.832 0.030 1.537
H -0.324 2.191 1.038
H 1.004 1.441 1.620
H 0.316 -1.862 0.439
H 0.367 -1.155 2.073
H -0.627 1.401 -1.170
H 1.067 0.946 -1.018
H -1.177 -0.994 -1.785
H -0.077 -0.227 -2.931
H 0.552 -1.368 -1.756

Transition state (Å), 1.69 eV above it:
C 0.288 -0.325 -0.309
O 1.274 -1.151 0.133
N 0.886 -0.084 -1.716
C -1.003 -1.114 -0.466
C 0.154 0.993 0.440
C -0.248 0.766 1.890
Br -2.416 -0.148 -1.415
H 1.614 -0.857 -1.191
H 1.245 0.854 -1.852
H 0.300 -0.353 -2.500
H -0.813 -2.019 -1.032
H -1.399 -1.370 0.509
H -0.561 1.649 -0.060
H 1.137 1.469 0.408
H -1.272 0.401 1.966
H -0.190 1.695 2.454
H 0.417 0.036 2.346

Product (Å), at +0.35 eV:
C 0.334 -0.621 0.367
O 1.308 -1.324 0.519
N 0.954 0.058 -2.447
C -0.922 -1.315 -0.143
C 0.298 0.823 0.776
C -0.548 1.009 2.037
Br -2.307 -0.185 -0.892
H 1.720 -0.604 -2.462
H 1.342 0.954 -2.709
H 0.316 -0.208 -3.187
H -0.634 -2.022 -0.911
H -1.385 -1.847 0.685
H -0.113 1.411 -0.043
H 1.327 1.128 0.952
H -1.578 0.702 1.871
H -0.558 2.057 2.330
H -0.141 0.429 2.865

Bond lengths, start to saddle to product (Å; atoms in order): C1–N3 1.45, 1.55, 2.96; O2–H8 0.96, 1.40, 3.09; N3–H8 2.26, 1.19, 1.01